[R]C=CC=O with hydrogen sulfide (addition): computed barriers against R (electronic energies, gas phase; relative to separate molecules; lowest routes found; machine-learned potential, ±2 kJ/mol)

R = dimethylphosphino: CP(C)/C=C/C=O.S → CP(C)C(S)/C=C\O

| R | barrier (kJ/mol) | reaction energy (kJ/mol) |
|---|---|---|
| tert-butyl | 100 | -40 |
| cyclobutyl | 88 | -46 |
| dimethylphosphino | 95 | -43 |
| 2-thienyl | 92 | -22 |
| allyl | 88 | -45 |
| H | 94 | -51 |
| cyclopropyl | 87 | -36 |
| hydroxymethyl | 82 | -56 |